Lowest calculated barriers found (gas phase, no zero-point energy; reactants and products apart)

reaction, barrier, reaction energy (kJ/mol)
CC(C)SC=O.CC1BO1>>CC(C=O)OBSC(C)C  55 ± 3  -205 ± 3
CC(C)SC=O.CC1BO1>>C=O.CC(C)SB1OC1C  100 ± 3  -46 ± 3
CC(C)SC=O.CC1BO1>>CCO[BH-]1OC=[S+]C1(C)C  137 ± 3  -186 ± 3
CC(C)SC=O.CC1BO1>>CCBOC(=O)SC(C)C  186 ± 9  -219 ± 3